Easiest reactions found, calculated (gas phase, electronic energies; products apart; closed-shell steps only; from a machine-learned potential)

{
 "reactant": "CCC(O)(CC)P(C)CF",
 "reactions_ev": [
  {
   "product": "C/C=C(/CC)P(C)CF.O",
   "barrier": 3.08,
   "reaction_energy": 0.52,
   "error": 0.03,
   "type": "loss of water"
  },
  {
   "product": "C/C=C(\\CC)P(C)CF.O",
   "barrier": 3.1,
   "reaction_energy": 0.54,
   "error": 0.03,
   "type": "loss of water"
  },
  {
   "product": "CC.CCC(=O)P(C)CF",
   "barrier": 3.83,
   "reaction_energy": 0.47,
   "error": 0.03,
   "type": "loss of ethane"
  }
 ]
}


{
 "reactant": "[SiH2]1[SiH2][Si@@H]2S[C@@H]12",
 "reactions_ev": [
  {
   "product": "[CH-]1[SiH2][SiH2][SiH]=[S+]1",
   "barrier": 0.08,
   "reaction_energy": -0.69,
   "error": 0.02,
   "type": "ring opening"
  },
  {
   "product": "[SiH2]=[Si]1SC1[SiH3]",
   "barrier": 0.92,
   "reaction_energy": -0.44,
   "error": 0.02
  },
  {
   "product": "S=[SiH]C1[SiH2][SiH2]1",
   "barrier": 0.95,
   "reaction_energy": -1.63,
   "error": 0.09
  }
 ]
}


{
 "reactant": "C#CO[C@@H](C)S[C@@H](C)O",
 "reactions_ev": [
  {
   "product": "C=C=O.CC=O.CC=S",
   "barrier": 1.18,
   "reaction_energy": -0.1,
   "error": 0.03
  },
  {
   "product": "C#COC(C)S.CC=O",
   "barrier": 2.22,
   "reaction_energy": 0.66,
   "error": 0.03,
   "type": "loss of acetaldehyde"
  },
  {
   "product": "C#COC(C)SC=C.O",
   "barrier": 3.15,
   "reaction_energy": 0.78,
   "error": 0.03,
   "type": "loss of water"
  }
 ]
}


{
 "reactant": "CC1(CON)C=C(O)C1",
 "reactions_ev": [
  {
   "product": "C=C(O)/C=C(\\C)CON",
   "barrier": 1.69,
   "reaction_energy": -0.28,
   "error": 0.03,
   "type": "ring opening"
  },
  {
   "product": "CC1(CON)CC(=O)C1",
   "barrier": 2.88,
   "reaction_energy": -0.64,
   "error": 0.03
  },
  {
   "product": "C[C@@]12CON[C@@H]1[C@@H](O)C2",
   "barrier": 2.92,
   "reaction_energy": -0.69,
   "error": 0.09
  },
  {
   "product": "CC(C)(C=C=O)CON",
   "barrier": 3.21,
   "reaction_energy": -0.56,
   "error": 0.03
  },
  {
   "product": "CC1(C=O)C=C(O)C1.N",
   "barrier": 3.33,
   "reaction_energy": -1.49,
   "error": 0.03,
   "type": "loss of ammonia"
  }
 ]
}


{
 "reactant": "C=C(C)C/C=N/OC(C)=O",
 "reactions_ev": [
  {
   "product": "C=C(C)CC#N.CC(=O)O",
   "barrier": 1.51,
   "reaction_energy": -1.55,
   "error": 0.03,
   "type": "loss of acetic acid"
  },
  {
   "product": "C=C1CCN(OC(C)=O)C1",
   "barrier": 2.95,
   "reaction_energy": -0.04,
   "error": 0.09
  },
  {
   "product": "C=C=C.C=CNOC(C)=O",
   "barrier": 3.11,
   "reaction_energy": 2.0,
   "error": 0.03
  },
  {
   "product": "C=C(C)C/C=N/OC(=C)O",
   "barrier": 3.2,
   "reaction_energy": 0.96,
   "error": 0.03,
   "type": "[1,3] hydrogen shift"
  }
 ]
}


{
 "reactant": "O/C=C1/CC2=C1OO2",
 "reactions_ev": [
  {
   "product": "O=C1C/C(=C/O)C1=O",
   "barrier": 0.22,
   "reaction_energy": -6.19,
   "error": 0.09,
   "type": "ring opening"
  }
 ]
}